Computed reactions and their energies (gas phase, no zero-point energy; products apart; ±0.6 kcal/mol)

{"reactant": "C[C@H]1B(S)NC(=S)[C@H]1C", "reactions_kcal_mol": [{"product": "C[C@H]1B(S)N=C(S)[C@H]1C", "reaction_energy": 20.3, "type": "[1,3] hydrogen shift"}, {"product": "CCC(C)C(=S)NB=S", "reaction_energy": 18.2}, {"product": "CC1=C(S)NB(S)C1C", "reaction_energy": 13.1}, {"product": "C=CB(S)N/C(S)=C/C", "reaction_energy": 31.8}, {"product": "CC1=C([S-])[NH2+]B(S)C1C", "reaction_energy": 46.6, "type": "hydrogen shift"}, {"product": "CCC(C)C(=S)/N=B/S", "reaction_energy": 37.1}]}


{"reactant": "C/C(S)=C(\\C)NCO", "reactions_kcal_mol": [{"product": "C/C(=[NH+]\\CO)C(C)[S-]", "reaction_energy": 14.3, "type": "[1,2] hydrogen shift"}, {"product": "C=O.CC(=N)C(C)S", "reaction_energy": 15.6, "type": "loss of formaldehyde"}, {"product": "C/C(N)=C(\\C)S.C=O", "reaction_energy": 16.5, "type": "loss of formaldehyde"}, {"product": "C=N/C(C)=C(/C)S.O", "reaction_energy": 12.3, "type": "loss of water"}, {"product": "CC(=S)/C(C)=N/CO.[H][H]", "reaction_energy": 30.5, "type": "loss of hydrogen"}, {"product": "CC(=N)C(C)=S.CO", "reaction_energy": 17.3, "type": "loss of methanol"}]}


{"reactant": "C=C[C@H]1SS[C@H]1C", "reactions_kcal_mol": [{"product": "C=CSS/C=C\\C", "reaction_energy": 2.4}, {"product": "C=CC1C(C)S1=S", "reaction_energy": 10.7, "type": "[1,2] shift of a group"}, {"product": "C=CSS/C=C/C", "reaction_energy": 1.8}]}


{"reactant": "CC=C=C(N=O)OCCl", "reactions_kcal_mol": [{"product": "C/C=C(\\Cl)C1=NOCO1", "reaction_energy": -45.5}, {"product": "C=CC1=C(OCCl)N1O", "reaction_energy": 19.8}, {"product": "CCC#CN=O.O=CCl", "reaction_energy": 11.1}]}